Calculated reactions (gas phase, electronic energies; relative to the pair in contact; products in contact; ±1.8 kJ/mol)

C1=C[CH2:1]CC1C1CC1.[OH-:2]>>C1=C[CH-:1]CC1C1CC1.[OH2:2]
broken C1-H3; formed H3-O2
energy change 22 kJ/mol, activation energy 53 kJ/mol

C1=[CH:1]C(C2CC2)CC1.[OH-:2]>>[CH-]1CC[C@@H](C2CC2)[C@@H:1]1[OH:2]
formed C1-O2
energy change 53 kJ/mol, activation energy 76 kJ/mol

C1=[CH:1]C(C2CC2)CC1.[OH-:2]>>[CH-]1CC[C@@H](C2CC2)[C@H:1]1[OH:2]
formed C1-O2
energy change 53 kJ/mol, activation energy 96 kJ/mol

C1=CC(C2[CH2:1][CH2:2]2)CC1.[OH-:3]>>C1=C[C@H]([C@@H]([CH2-:1])[CH2:2][OH:3])CC1
broken C1-C2; formed C2-O3
energy change 28 kJ/mol, activation energy 156 kJ/mol

C1=CC([CH:1]2C[CH2:2]2)CC1.[OH-:3]>>C1=CC([CH-:1]C[CH2:2][OH:3])CC1
broken C1-C2; formed C2-O3
energy change 32 kJ/mol, activation energy 167 kJ/mol

C1=CC([CH:1]2C[CH2:2]2)CC1.[OH-:3]>>C1=C[C@H]([C@@H:1](C[CH2-:2])[OH:3])CC1
broken C1-C2; formed C1-O3
energy change 63 kJ/mol, activation energy 183 kJ/mol

CC(C)[CH:1]1C=CCC1.[OH-:2]>>CC(C)[C-:1]1C=CCC1.[OH2:2]
broken C1-H3; formed H3-O2
energy change 15 kJ/mol, activation energy 31 kJ/mol

CC(C)C1C=C[CH2:1]C1.[OH-:2]>>CC(C)C1C=C[CH-:1]C1.[OH2:2]
broken C1-H3; formed H3-O2
energy change 28 kJ/mol, activation energy 40 kJ/mol

CC(C)C1C=[CH:1]CC1.[OH-:2]>>CC(C)C1C=[C-:1]CC1.[OH2:2]
broken C1-H3; formed H3-O2
energy change 43 kJ/mol, activation energy 48 kJ/mol

CC(C)C1CCC=[CH:1]1.[OH-:2]>>CC(C)[C@H]1CC[CH-][C@@H:1]1[OH:2]
formed C1-O2
energy change 59 kJ/mol, activation energy 75 kJ/mol

CC(C)C1C=[CH:1]CC1.[OH-:2]>>CC(C)[C@@H]1[CH-][C@@H:1]([OH:2])CC1
formed C1-O2
energy change 53 kJ/mol, activation energy 83 kJ/mol

CC(C)C1CCC=[CH:1]1.[OH-:2]>>CC(C)[C@H]1CC[CH-][C@H:1]1[OH:2]
formed C1-O2
energy change 58 kJ/mol, activation energy 89 kJ/mol

Cl[CH:1]1C=CCC1.[OH-:2]>>Cl[C-:1]1C=CCC1.[OH2:2]
broken C1-H3; formed H3-O2
energy change -6 kJ/mol, activation energy 14 kJ/mol

C1=C[CH:1]([Cl:3])[CH2:2]C1.[OH-:4]>>C1=C[CH:1]=[CH:2]C1.[Cl-:3].[OH2:4]
broken C1-Cl3, C2-H5; formed H5-O4
energy change -199 kJ/mol, activation energy 22 kJ/mol

ClC1C=[CH:1]CC1.[OH-:2]>>ClC1C=[C-:1]CC1.[OH2:2]
broken C1-H3; formed H3-O2
energy change 19 kJ/mol, activation energy 29 kJ/mol

C1=C[CH:1]([Cl:2])CC1.[OH-:3]>>C1=C[CH:1]([OH:3])CC1.[Cl-:2]
broken C1-Cl2; formed C1-O3
energy change -217 kJ/mol, activation energy 29 kJ/mol

ClC1CCC=[CH:1]1.[OH-:2]>>Cl[C@@H]1CC[CH-][C@H:1]1[OH:2]
formed C1-O2
energy change 38 kJ/mol, activation energy 53 kJ/mol

C1=CC(S[CH3:1])CC1.[OH-:2]>>C1=CC(S[CH2-:1])CC1.[OH2:2]
broken C1-H3; formed H3-O2
energy change 23 kJ/mol, activation energy 33 kJ/mol

CSC1C=C[CH2:1]C1.[OH-:2]>>CSC1C=C[CH-:1]C1.[OH2:2]
broken C1-H3; formed H3-O2
energy change 23 kJ/mol, activation energy 46 kJ/mol

CSC1C=[CH:1]CC1.[OH-:2]>>CSC1C=[C-:1]CC1.[OH2:2]
broken C1-H3; formed H3-O2
energy change 43 kJ/mol, activation energy 51 kJ/mol

CSC1CCC=[CH:1]1.[OH-:2]>>CS[C@H]1CC[CH-][C@@H:1]1[OH:2]
formed C1-O2
energy change 56 kJ/mol, activation energy 74 kJ/mol

C[S:2][CH:1]1C=CCC1.[OH-:3]>>C1=C[CH:1]([OH:3])CC1.C[S-:2]
broken C1-S2; formed C1-O3
energy change -87 kJ/mol, activation energy 227 kJ/mol